Isomers by computed energy, eV (gas phase, no zero-point energy; best shapes found; machine-learned potential, ±0.02 eV)

| isomer | energy |
|---|---|
| N#CC(O)(CCO)C[N+](=O)[O-] | 0.00 |
| N#CC(O)(CCO)CON=O | 0.07 |
| N#CC1(O)CCO[N+]([O-])(O)C1 | 1.64 |

---

| isomer | energy |
|---|---|
| CC1NCCC1=O | 0.00 |
| CCC(=O)CC=N | 0.28 |
| C=CC(=O)CCN | 0.53 |
| C=C/C(O)=C/CN | 0.71 |
| C=CC1(O)CCN1 | 1.25 |
| C=C=C(O)CCN | 1.67 |